Calculated reactions (gas phase, no zero-point energy; relative to separate molecules; closed-shell steps only)

Start: CC(=O)OS.COC1(C)CN1
1. CO[C@@]1(C)CN1[C@@](C)(O)OS; activation energy 35.6 ± 0.8 kcal/mol

Start: CCC/C=C(\C)C(C)[SiH3]
1. C=C.C=C[C@@H](C)[C@@H](C)[SiH3]; activation energy 62.7 ± 0.6 kcal/mol
2. CCC[C@@H]1[SiH2][C@@H](C)[C@H]1C; activation energy 67.1 ± 2.1 kcal/mol
3. C=CC(=C)C(C)[SiH3].CC; activation energy 77.6 ± 2.1 kcal/mol
4. C[C@@H]([C@@H]1C[C@H]1C)[C@@H](C)[SiH3]; activation energy 83.1 ± 2.1 kcal/mol
5. CCC/C=C(\C)[SiH2]CC; activation energy 103.6 ± 2.1 kcal/mol

Start: O=C/C=C/C(O)c1ccccc1
1. O=C/C=C/C=O.c1ccccc1; activation energy 90.9 ± 0.5 kcal/mol
2. OC1CC=COc2ccccc21; activation energy 94.9 ± 0.5 kcal/mol

Start: N/C=C(/Cl)CN.OC1=NCC1=S
1. N=C[C@@](Cl)(CN)[C@@]1(O)NCC1=S; activation energy 19.8 ± 0.9 kcal/mol

Start: CNC(C=O)/C=C(\C)O
1. C=C(O)[C@@H]1[C@H](O)[C@H]1NC; activation energy 39.6 ± 0.6 kcal/mol
2. CNC(C=O)CC(C)=O; activation energy 57.7 ± 0.6 kcal/mol
3. CNC1=COC(C)(O)C1; activation energy 63.8 ± 0.7 kcal/mol
4. C=C(O)/C=C\NC.C=O; activation energy 70.4 ± 0.6 kcal/mol

Start: C/C(=C\N)C(=S)C(=N)P
1. C/C(=C\N)C(=S)C(N)=P; activation energy 42.4 ± 0.7 kcal/mol
2. C/C(=C\N)C(=S)NC#[PH2]; activation energy 59.2 ± 0.7 kcal/mol
3. CC(=C=S)CN.N=C=P; activation energy 68.1 ± 0.6 kcal/mol
4. C/C(C=N)=C(\[S-])C(=[NH2+])P; activation energy 73.6 ± 0.7 kcal/mol

Start: O=C(/C=C/CO)C1CO1
1. O=C(C[C@@H]1CO1)[C@@H]1CO1; activation energy 66.1 ± 0.4 kcal/mol

Start: CO/C(C#N)=C/C(C)C
1. COC(=C=N)C=C(C)C; activation energy 63.5 ± 0.7 kcal/mol
2. COC1(C#N)CC1(C)C; activation energy 68.9 ± 0.6 kcal/mol
3. C=O.CC(C)C=C=C=N; activation energy 72.9 ± 0.6 kcal/mol
4. CC(C)C#CC#N.CO; activation energy 77.7 ± 0.6 kcal/mol
5. CC(C)/C=C1\[C]NCO1; activation energy 85.3 ± 0.6 kcal/mol
6. COC(=C=N)[C@@H]1C[C@H]1C; activation energy 86.3 ± 2.1 kcal/mol